Calculated reactions, lowest barriers found (electronic energies, gas phase; products apart)

# COC1(CF)CCC1=O
  C=C(CF)OC.C=C=O   Ea = 54.6 ± 0.7 kcal/mol; energy change 18.8 ± 0.6 kcal/mol  (retro-[2+2] cycloaddition)
  CCC(=O)/C(=C/F)OC   Ea = 62.2 ± 2.1 kcal/mol; energy change -4.8 ± 0.6 kcal/mol
  CO.O=C1CC/C1=C\F   Ea = 74.1 ± 0.6 kcal/mol; energy change 15.2 ± 0.6 kcal/mol  (loss of methanol)
  COC1(CF)CC=C1O   Ea = 82.8 ± 0.6 kcal/mol; energy change 12.4 ± 0.6 kcal/mol

* * *

# C[SiH2]C(F)CO
  C=CF.C[SiH2]O   Ea = 40.6 ± 0.4 kcal/mol; energy change -14.0 ± 0.4 kcal/mol
  C[SiH](F)CCO   Ea = 48.5 ± 0.4 kcal/mol; energy change -57.6 ± 0.4 kcal/mol
  C[SiH2]/C=C/O.F   Ea = 58.9 ± 0.4 kcal/mol; energy change 1.7 ± 0.4 kcal/mol  (loss of hydrogen fluoride)
  C=C(F)[SiH2]C.O   Ea = 69.3 ± 0.4 kcal/mol; energy change 8.5 ± 0.4 kcal/mol  (loss of water)
  C/[SiH]=C/CO.F   Ea = 70.8 ± 0.4 kcal/mol; energy change 27.6 ± 0.4 kcal/mol  (loss of hydrogen fluoride)